Computed reactions and their energies (electronic energies, gas phase; relative to separate molecules; products apart, ions in contact; closed-shell steps only; machine-learned potential)

reaction, reaction energy (kJ/mol)
C=C(O)/C=C(/Cl)C=O >> OC1=CC(Cl)=COC1  -6 ± 2
COC[OH+]COc1ccccc1 >> C=O.C[OH+]COc1ccccc1  27 ± 2
C/C=C/C(F)=S.CCC1NCS1 >> C[C@@H](/C=C(/F)S)CC[C@@H]1NCS1  -28 ± 4
C=C1O[C@@H](C)C(C)(O)[C@H](C)O1 >> C[C@@H]1O[C@]2(C)O[C@@H](C)[C@@]1(C)O2  -73 ± 2
C=C1O[C@@H](C)C(C)(O)[C@H](C)O1 >> C=C[C@@](C)(O)[C@H](C)OC(C)=O  -58 ± 2
C=C1O[C@@H](C)C(C)(O)[C@H](C)O1 >> C=C1OC(C)=C(C)C(C)O1.O  50 ± 2
C=C1O[C@@H](C)C(C)(O)[C@H](C)O1 >> C=C1O[C@@H](C)C(=C)[C@H](C)O1.O  74 ± 2
C=C1O[C@@H](C)C(C)(O)[C@H](C)O1 >> C.C=C1O[C@@H](C)C(=O)[C@H](C)O1  48 ± 2
C=C1O[C@@H](C)C(C)(O)[C@H](C)O1 >> C=C(OCC)OC(C)C(C)=O  42 ± 2
C=C1O[C@@H](C)C(C)(O)[C@H](C)O1 >> C=C(C)O[C@@H](C)[C@@](C)(O)C=O  19 ± 2
NNC1NP1N.O=C=C(N=O)N1C=NO1 >> C#N.N[NH+](C(=O)/C(N=O)=N\[O-])C1NP1N  -195 ± 4
CCC(=N)C(C)C(C)(C)O >> C/C=C(\N)CC.C=C(C)O  112 ± 3
CCC(=N)C(C)C(C)(C)O >> C=C(C)C(C)C(=N)CC.O  76 ± 3
CCC(=N)C(C)C(C)(C)O >> CC[C@@]1(N)C[C@](C)(O)[C@@H]1C  35 ± 3
CCC(=N)C(C)C(C)(C)O >> CC(C)=O.CCC(=N)CC  52 ± 3
CCC(=N)C(C)C(C)(C)O >> C.CCC(=N)C(C)C(C)=O  44 ± 3
CCC(=N)C(C)C(C)(C)O >> CC.CC(C#N)C(C)(C)O  29 ± 3
CC#CCC(=N)C#N >> C=C=CC.N#CC#N  80 ± 2
CC#CCC(=N)C#N >> C=C=C1CC1(N)C#N  97 ± 2
CC#CCC(=N)C#N >> Cc1ccc(C#N)[nH]1  -206 ± 2
CC#CCC(=N)C#N >> C/C=C1\CC(C#N)=N1  -9 ± 2
CC#CCC(=N)C#N >> CC1=C=CC(=N)C=N1  116 ± 9
Cc1ccc(CC=N)cc1 >> Cc1ccc(/C=C/N)cc1  -5 ± 3
Cc1ccc(CC=N)cc1 >> CC1=C[C@@H]2C3=C[C@H]1N[C@H]2C3  311 ± 3
Cc1ccc(CC=N)cc1 >> N=CCC1=C[C@@H]2C[C@@H]2C=C1  156 ± 3
N=C(Br)CCc1ccccc1 >> Br.N#CCCc1ccccc1  22 ± 3
N=C(Br)CCc1ccccc1 >> C=C(Br)NC1C=CC=CC1=C  189 ± 3
N=C(Br)CCc1ccccc1 >> CCc1ccccc1.N#CBr  96 ± 3
N=C(C[SiH3])C(N)=O >> N=C(O)C(=N)C[SiH3]  62 ± 2
N=C(C[SiH3])C(N)=O >> N=C(C=O)C[SiH2]N  -13 ± 2
N=C(C[SiH3])C(N)=O >> NC(=O)C1(N)C[SiH2]1  68 ± 2
N=C(Cl)CB(O)O >> C=C=N.OB(O)Cl  73 ± 2
N=C(Cl)CB(O)O >> Cl.N=C=CB(O)O  125 ± 2
N=C(Cl)CB(O)O >> C=C(N)Cl.O=BO  166 ± 2
N=C(Cl)CB(O)O >> C=C(Cl)NB(O)O  -27 ± 2
CC(C)(C)C(=N)CF >> CC(C)(C)/C(N)=C\F  33 ± 2
CC(C)(C)C(=N)CF >> CC(C)(C)C1(F)CN1  51 ± 2
CC(C)(C)C(=N)CF >> CC(C)(C)C1=CN1.F  273 ± 2
CC(C)(C)C(=N)CF >> CC1(C)CCC1=N.F  56 ± 2
CC(C)(C)C(=N)CF >> CC(C)C.N#CCF  53 ± 2
CC(C)(C)C(=N)CF >> CC(C)(C)C#N.CF  23 ± 2